Computed activation energies (gas phase, electronic energies; relative to separate molecules; machine-learned potential)

N=CC=O.c1c[nH]cn1
  NC(C=O)C1N=CC=N1   activation energy 30 ± 1 kcal/mol  (addition)
  N=CC(=O)C1N=CCN1   activation energy 54 ± 1 kcal/mol  (addition)
  O=C=CNC1CN=CN1   activation energy 56 ± 1 kcal/mol  (addition)
  N=C(C=O)C1C=NCN1   activation energy 57 ± 1 kcal/mol  (addition)
  O=C/C=N/C1CN=CN1   activation energy 60 ± 1 kcal/mol  (addition)
  N=CC(=O)C1CNC=N1   activation energy 63 ± 1 kcal/mol  (addition)

N=CN.c1c[nH]cn1
  N[C@@H]1N[C@H]2C=N[C@@H]1N2   activation energy 41 ± 1 kcal/mol  ([4+2] cycloaddition)
  N=CNC1CN=CN1   activation energy 48 ± 1 kcal/mol  (addition)
  N=CNC1CNC=N1   activation energy 55 ± 1 kcal/mol  (addition)
  N/C=N/C1NC=CN1   activation energy 56 ± 1 kcal/mol  (addition)
  N=C(N)C1C=NCN1   activation energy 64 ± 1 kcal/mol  (addition)
  N=C(N)C1N=CCN1   activation energy 67 ± 1 kcal/mol  (addition)

C=CC(=C)C.N=CC1CC1
  C=CC(C)(C)NC=C1CC1   activation energy 49 ± 1 kcal/mol  (addition)

C=CC(=C)C.N=Cc1ccncc1
  CC1=CCC(c2ccncc2)NC1   activation energy 19 ± 1 kcal/mol  ([4+2] cycloaddition)

C=CC(=C)C.CC#CC=N
  CC1=CCC(C=N)=C(C)C1   activation energy 25 ± 1 kcal/mol  ([4+2] cycloaddition)
  C=CC1(C)CC(C)=C1C=N   activation energy 31 ± 2 kcal/mol  ([2+2] cycloaddition)
  C=C=C(C=N)C(C)C(=C)C   activation energy 36 ± 1 kcal/mol  (addition)
  C=C(C)C(C)C(C)=C=C=N   activation energy 39 ± 1 kcal/mol  (addition)
  C=C(C)C1CNC=C=C1C   activation energy 43 ± 1 kcal/mol  ([4+2] cycloaddition)
  C=C=C(C)C/C(C=N)=C/C   activation energy 43 ± 1 kcal/mol  (addition)
  C=CC(C)(C)C(C)=C=C=N   activation energy 44 ± 1 kcal/mol  (addition)

C=CC(=C)C.C=N
  CC1=CCCNC1   activation energy 23 ± 1 kcal/mol  ([4+2] cycloaddition)
  CC1=CCNCC1   activation energy 25 ± 1 kcal/mol  ([4+2] cycloaddition)
  C=C=C(C)CNC   activation energy 52 ± 1 kcal/mol  (addition)